Computed barriers and reaction energies (electronic energies, gas phase; relative to separate molecules; closed-shell steps only)

reactant: Cc1ccc(/[CH:1]=[CH:2]/CCl)cc1.N[OH:3]
product: Cc1ccc([CH:1]([CH2:2]CCl)[O:3]N)cc1
bonds: broken O3–H4; formed C1–O3, C2–H4
barrier: 46.8 ± 0.9 kcal/mol
reaction energy: -16.5 ± 0.9 kcal/mol


reactant: CC(C)/[CH:1]=[CH:2]/CCl.O[NH2:3]
product: CC(C)[CH:1]([CH2:2]CCl)[NH:3]O
bonds: broken N3–H4; formed C1–N3, C2–H4
barrier: 49.2 ± 0.6 kcal/mol
reaction energy: -20.3 ± 0.6 kcal/mol

reactant: CC(C)/[CH:1]=[CH:2]/CCl.N[OH:3]
product: CC(C)[CH2:1][CH:2](CCl)[O:3]N
bonds: broken O3–H4; formed C1–H4, C2–O3
barrier: 54.9 ± 0.6 kcal/mol
reaction energy: -17.4 ± 0.6 kcal/mol


reactant: ClC/[CH:2]=[CH:1]\c1ccco1.O[NH2:3]
product: O[NH:3][CH:2](CCl)[CH2:1]c1ccco1
bonds: broken N3–H4; formed C1–H4, C2–N3
barrier: 48.3 ± 0.9 kcal/mol
reaction energy: -20.9 ± 0.8 kcal/mol

reactant: ClC/[CH:2]=[CH:1]\c1ccco1.O[NH2:3]
product: O[NH:3][CH:1](c1ccco1)[CH2:2]CCl
bonds: broken N3–H4; formed C1–N3, C2–H4
barrier: 48.6 ± 0.8 kcal/mol
reaction energy: -19.3 ± 0.8 kcal/mol

reactant: ClC/[CH:2]=[CH:1]\c1ccco1.N[OH:3]
product: N[O:3][CH:2](CCl)[CH2:1]c1ccco1
bonds: broken O3–H4; formed C1–H4, C2–O3
barrier: 50.5 ± 0.8 kcal/mol
reaction energy: -17.6 ± 0.8 kcal/mol


reactant: CP(C)/[CH:1]=[CH:2]/CCl.O[NH2:3]
product: CP(C)[CH:1]([CH2:2]CCl)[NH:3]O
bonds: broken N3–H4; formed C1–N3, C2–H4
barrier: 45.0 ± 0.6 kcal/mol
reaction energy: -18.2 ± 0.6 kcal/mol

reactant: CP(C)/[CH:1]=[CH:2]/CCl.N[OH:3]
product: CP(C)[CH:1]([CH2:2]CCl)[O:3]N
bonds: broken O3–H4; formed C1–O3, C2–H4
barrier: 48.3 ± 0.6 kcal/mol
reaction energy: -14.6 ± 0.6 kcal/mol


reactant: ClC[CH:1]=[CH2:2].O[NH2:3]
product: O[NH:3][CH2:2][CH2:1]CCl
bonds: broken N3–H4; formed C1–H4, C2–N3
barrier: 47.1 ± 0.4 kcal/mol
reaction energy: -22.8 ± 0.4 kcal/mol

reactant: ClC[CH:1]=[CH2:2].N[OH:3]
product: N[O:3][CH:1](CCl)[CH3:2]
bonds: broken O3–H4; formed C1–O3, C2–H4
barrier: 47.1 ± 0.4 kcal/mol
reaction energy: -20.8 ± 0.4 kcal/mol

reactant: ClC[CH:1]=[CH2:2].O[NH2:3]
product: O[NH:3][CH:1](CCl)[CH3:2]
bonds: broken N3–H4; formed C1–N3, C2–H4
barrier: 47.7 ± 0.4 kcal/mol
reaction energy: -23.9 ± 0.4 kcal/mol

reactant: ClC[CH:2]=[CH2:1].N[OH:3]
product: N[O:3][CH2:1][CH2:2]CCl
bonds: broken O3–H4; formed C1–O3, C2–H4
barrier: 52.0 ± 0.4 kcal/mol
reaction energy: -16.9 ± 0.4 kcal/mol


reactant: ClC/[CH:2]=[CH:1]\Cl.O[NH2:3]
product: O[NH:3][CH:1](Cl)[CH2:2]CCl
bonds: broken N3–H4; formed C1–N3, C2–H4
barrier: 45.2 ± 0.5 kcal/mol
reaction energy: -25.8 ± 0.5 kcal/mol

reactant: ClC/[CH:2]=[CH:1]\Cl.N[OH:3]
product: N[O:3][CH:2](CCl)[CH2:1]Cl
bonds: broken O3–H4; formed C1–H4, C2–O3
barrier: 50.5 ± 0.5 kcal/mol
reaction energy: -18.8 ± 0.5 kcal/mol

reactant: ClC/[CH:2]=[CH:1]\Cl.O[NH2:3]
product: O[NH:3][CH:2](CCl)[CH2:1]Cl
bonds: broken N3–H4; formed C1–H4, C2–N3
barrier: 51.4 ± 0.5 kcal/mol
reaction energy: -23.8 ± 0.5 kcal/mol

reactant: ClC/[CH:2]=[CH:1]\Cl.N[OH:3]
product: N[O:3][CH:1](Cl)[CH2:2]CCl
bonds: broken O3–H4; formed C1–O3, C2–H4
barrier: 54.1 ± 0.5 kcal/mol
reaction energy: -23.4 ± 0.5 kcal/mol


reactant: COc1ccc(/[CH:1]=[CH:2]\CCl)cc1.N[OH:3]
product: COc1ccc([CH:1]([CH2:2]CCl)[O:3]N)cc1
bonds: broken O3–H4; formed C1–O3, C2–H4
barrier: 48.7 ± 1.0 kcal/mol
reaction energy: -17.5 ± 1.0 kcal/mol

reactant: COc1ccc(/[CH:1]=[CH:2]\CCl)cc1.O[NH2:3]
product: COc1ccc([CH:1]([CH2:2]CCl)[NH:3]O)cc1
bonds: broken N3–H4; formed C1–N3, C2–H4
barrier: 48.8 ± 1.0 kcal/mol
reaction energy: -19.1 ± 1.0 kcal/mol


reactant: CC(C=[CH2:4])=[CH2:3].N/[CH:1]=[CH:2]/CCl
product: CC1=C[CH2:4][C@H:2](CCl)[C@@H:1](N)[CH2:3]1
bonds: formed C1–C3, C2–C4
barrier: 24.3 ± 0.7 kcal/mol
reaction energy: -40.5 ± 0.7 kcal/mol

reactant: C=C(C)[CH:3]=[CH2:4].ClC/[CH:1]=C/[NH2:2]
product: C=C(C)[C@H:3]([C@@H:1](C=[NH:2])CCl)[CH3:4]
bonds: broken N2–H5; formed C1–C3, H5–C4
barrier: 31.0 ± 0.7 kcal/mol
reaction energy: -19.8 ± 0.7 kcal/mol

reactant: C=C[C:4](C)=[CH2:3].ClC/[CH:1]=C/[NH2:2]
product: C=C[C:4](C)([CH:1](C=[NH:2])CCl)[CH3:3]
bonds: broken N2–H5; formed C1–C4, H5–C3
barrier: 31.9 ± 0.7 kcal/mol
reaction energy: -18.6 ± 0.7 kcal/mol

reactant: C=C[C:4](C)=[CH2:3].N/[CH:1]=C/[CH2:2]Cl
product: C=C[C:4](C)([CH:1](N)/C=[CH:2]\Cl)[CH3:3]
bonds: broken C2–H5; formed C1–C4, H5–C3
barrier: 39.0 ± 0.7 kcal/mol
reaction energy: -15.0 ± 0.7 kcal/mol